Calculated barriers (electronic energies, gas phase; relative to separate molecules; from a machine-learned potential)

reaction, barrier (kJ/mol)
CBC.O=C1C=C(OC(F)(F)F)C(=O)O1>>CB(C)OC1OC(=O)C=C1OC(F)(F)F,32 ± 4
CBC.O=C1C=C(OC(F)(F)F)C(=O)O1>>CBOC1(C)C=C(OC(F)(F)F)C(=O)O1,98 ± 4
CBC.O=C1C=C(OC(F)(F)F)C(=O)O1>>CB(C)OC(F)(F)F.O=C1C=CC(=O)O1,124 ± 4
CBC.O=C1C=C(OC(F)(F)F)C(=O)O1>>CCBOC1=CC(OC(F)(F)F)C(=O)O1,300 ± 4
CBC.O=C1C=C(O)C(=O)O1>>CB(C)OC1C=C(O)C(=O)O1,37 ± 3
CBC.O=C1C=C(O)C(=O)O1>>CB(C)OC1=CC(=O)OC1=O.[H][H],93 ± 3
CBC.O=C1C=C(O)C(=O)O1>>CBOC1(C)C=C(O)C(=O)O1,101 ± 3
CBC.O=C1C=C(O)C(=O)O1>>CB(C)OC1=CC(O)C(=O)O1,230 ± 4
CBC.COC1=CC(=O)OC1=O>>CO[C@H]1C(=O)OC(=O)[C@@H]1B(C)C,42 ± 4
CBC.COC1=CC(=O)OC1=O>>COC1C=C(OB(C)C)OC1=O,220 ± 4
CBC.COC1=CC(=O)OC1=O>>COC1=C(OB(C)C)OC(=O)C1,240 ± 4
CBC.COC1=CC(=O)OC1=O>>CO/C(=C/C(=O)O)C(=O)B(C)C,253 ± 4
CBC.COC1=CC(=O)OC1=O>>CO[C@]1(C#[O+])[C@@H](C(=O)O)[B-]1(C)C,268 ± 4
CBC.COC1=CC(=O)OC1=O>>CBOC1=CC(=O)OC1=O.CC,284 ± 4
CBC.CC#CC1=CC(=O)OC1=O>>CC#CC1=CC(=O)OC1OB(C)C,30 ± 4
CBC.NC(=O)C1=CC(=O)OC1=O>>CB(C)OC(=O)/C=C(\C=O)C(N)=O,65 ± 4
CBC.CC(=O)C1=CC(=O)OC1=O>>CB(C)C1(C(C)=O)CC(=O)OC1=O,23 ± 4
CBC.CC(=O)C1=CC(=O)OC1=O>>CB(C)C1(O)C=C(C(C)=O)C(=O)O1,193 ± 4
CBC.CC(=O)C1=CC(=O)OC1=O>>CB(C)OC1=CC(C(C)=O)C(=O)O1,222 ± 4
CBC.O=C1C=C(CO)C(=O)O1>>CB(C)OC(=O)/C(=C\C=O)CO,66 ± 4
CBC.O=C1C=C(CO)C(=O)O1>>CB(C)OC(=O)C(C=C=O)CO,94 ± 4
CBC.O=C1C=C(CO)C(=O)O1>>CB(C)OC1=C(CO)CC(=O)O1,231 ± 4
C#CC1=CC(=O)OC1=O.CBC>>C#CC1=CC(=O)OC1OB(C)C,32 ± 4
C#CC1=CC(=O)OC1=O.CBC>>C#CC1(B(C)C)CC(=O)OC1=O,37 ± 4
C#CC1=CC(=O)OC1=O.CBC>>CB(C)C=C=C1CC(=O)OC1=O,139 ± 4
C#CC1=CC(=O)OC1=O.CBC>>C#C/C(=C/C(=O)OBC)C(C)=O,150 ± 4
C#CC1=CC(=O)OC1=O.CBC>>C#CC1=C(OB(C)C)OC(=O)C1,217 ± 4
C#CC1=CC(=O)OC1=O.CBC>>C#CC1C=C(OB(C)C)OC1=O,232 ± 4
CCO.O=C1C=C(S)C(=O)O1>>CCOC1(O)OC(=O)C=C1S,145 ± 3
CCO.O=C1C=C(S)C(=O)O1>>CCOC1(O)C=C(S)C(=O)O1,153 ± 3
CCO.O=C1C=C(S)C(=O)O1>>CCO[C@H]1C(=O)OC(=O)[C@@H]1S,211 ± 3
CCO.O=C1C=C(S)C(=O)O1>>CCOC(=O)OC(=O)/C=C/S,296 ± 3
CCO.O=C1C=C(S)C(=O)O1>>O=C1OC(=O)[C@H](CCO)[C@H]1S,351 ± 3
CCO.O=C1C=C(C(=O)O)C(=O)O1>>CCO[C@H]1C(=O)OC(=O)[C@@H]1C(=O)O,164 ± 2
CCO.O=C1C=C(C(=O)O)C(=O)O1>>CCOC(=O)C1=CC(=O)OC1=O.O,189 ± 2
CCO.O=C1C=C(C(=O)O)C(=O)O1>>CCOC1(C(=O)O)CC(=O)OC1=O,194 ± 2
CCO.O=C1C=C(C(F)(F)F)C(=O)O1>>CCOC1(O)C=C(C(F)(F)F)C(=O)O1,140 ± 4
CCO.O=C1C=C(C(F)(F)F)C(=O)O1>>O=C(/C=C(\C(=O)O)C(F)(F)F)CCO,293 ± 4
CCO.O=C1C=C(C(F)(F)F)C(=O)O1>>O=C1CC(CCO)(C(F)(F)F)C(=O)O1,368 ± 4
C=[O+][O-].O=C1C=C(C(F)(F)F)C(=O)O1>>O=C1C=C(C(F)(F)F)C2(OCOO2)O1,-24 ± 4
C=[O+][O-].O=C1C=C(C(F)(F)F)C(=O)O1>>O=C1OC(=O)[C@]2(C(F)(F)F)COO[C@H]12,-20 ± 4
C=[O+][O-].O=C1C=C(C(F)(F)F)C(=O)O1>>C=O.O=C1OC(=O)[C@]2(C(F)(F)F)O[C@H]12,6 ± 4
C=[O+][O-].O=C1C=C(C(F)(F)F)C(=O)O1>>C=O.O=C1OC2(C=C1C(F)(F)F)OO2,69 ± 4
C=[O+][O-].O=C1C=C(C(F)(F)F)C(=O)O1>>O=C1OC2(C=C1C(F)(F)F)COOO2,91 ± 4
C=[O+][O-].O=C1C=C(C(F)(F)F)C(=O)O1>>C=O.O=c1cc(C(F)(F)F)c(=O)oo1,102 ± 4